Calculated reaction energies (gas phase, no zero-point energy; reactants and products apart; closed-shell steps only; from a machine-learned potential)

Start: CCCCC(C)(N)B(O)S

| product | reaction energy (kcal/mol) | kind |
|---|---|---|
| CCCCC(=[NH2+])C[BH-](O)S | +28.8 ± 0.7 |  |
| CCCCC(C)=N.OBS | +24.8 ± 0.7 |  |
| CCCCC1([NH3+])C[B-]1(O)S | +45.5 ± 0.7 |  |
| CC(=N)B(O)S.CCCC | +14.8 ± 0.7 |  |

---

Start: NCN/C(=C\O)CCF

| product | reaction energy (kcal/mol) | kind |
|---|---|---|
| C=N.N=C(CO)CCF | +18.7 ± 0.6 |  |
| C=N.N/C(=C\O)CCF | +17.6 ± 0.6 |  |
| C=C/C(=C/O)NCN.F | +8.0 ± 0.6 | loss of hydrogen fluoride |

---

Start: CCC1C=C1N.C[SiH2]CC=S

| product | reaction energy (kcal/mol) | kind |
|---|---|---|
| CC[C@H]1[C@@H](N)[C@@H]1S/C=C/[SiH2]C | -41.6 ± 0.8 | addition |

---

Start: C=NNC1(C(C)C)CCO1

| product | reaction energy (kcal/mol) | kind |
|---|---|---|
| C=NNC(=C)C(C)C.C=O | +15.4 ± 0.7 | retro-[2+2] cycloaddition |
| C=C.C=NNC(=O)C(C)C | -4.9 ± 0.7 | retro-[2+2] cycloaddition |
| C#N.CC(C)C1(N)CCO1 | -14.2 ± 0.7 | loss of hydrogen cyanide |
| C=NN.CC(C)C1=CCO1 | +28.9 ± 0.7 |  |

---

Start: C/C=C(/F)OC(CC)CN

| product | reaction energy (kcal/mol) | kind |
|---|---|---|
| CC/C=C\N.CCC(=O)F | -11.6 ± 0.7 |  |
| CC[C@H]1CN[C@@](F)(CC)O1 | -26.9 ± 0.7 |  |
| CC[C@]1(F)CC[C@H](CN)O1 | -25.3 ± 0.7 |  |
| CC[C@H]1O[C@@](F)(CC)[C@H]1N | -8.1 ± 0.7 |  |

---

Start: BC#CCC(C)=S

| product | reaction energy (kcal/mol) | kind |
|---|---|---|
| Bc1ccc(C)s1 | -49.6 ± 0.5 |  |
| BC#C/C=C(\C)S | -3.9 ± 0.5 | [1,3] hydrogen shift |
| BC1=C=CC(C)S1 | +29.1 ± 2.1 |  |
| BC#CCC(=C)S | +3.5 ± 0.5 | [1,3] hydrogen shift |

---

Start: CC(C)/C=C/[SiH2]N

| product | reaction energy (kcal/mol) | kind |
|---|---|---|
| C=CC(C)C.N=[SiH2] | +54.2 ± 0.5 |  |
| CC(C)CC1N[SiH2]1 | +30.8 ± 0.5 |  |

---

Start: C[C@H]1C[C@]2(O1)SC2=C=S

| product | reaction energy (kcal/mol) | kind |
|---|---|---|
| CC1CSC(=C=C=S)O1 | -26.6 ± 0.7 |  |
| C=C1SC1=C=S.CC=O | +16.7 ± 0.6 | retro-[2+2] cycloaddition |